Isomers, calculated energies in kcal/mol (electronic energies, gas phase; best shapes found; from a machine-learned potential, ±0.6 kcal/mol)

CC1(CCF)CNC1=O < C[C@@]1(CN)C[C@@H](F)C1=O < C=C(CN)CC(F)C=O < C[C@@]1(CN)C[C@]1(F)C=O
0.0, 15.7, 19.7, 22.7

---

N/N=C\CCP=O < N/N=C\C1CP1O < CP(O)/C=C/N=N < NN/C=C/CP=O < NN/C=C\C=P\O < N=N/C=C/CPO
0.0, 1.1, 3.0, 5.7, 6.7, 9.4

---

C=NOC(=O)Cl < O=C(Cl)/C=N\O < O=NCC(=O)Cl < O=N/C=C(\O)Cl < O=C1CN(Cl)O1 < C=C(Cl)ON=O
0.0, 3.3, 15.7, 21.7, 27.0, 37.8

---

CCSC(=S)NCSC < CCSC1(S)CSCN1 < CCS/C(S)=N\CSC
0.0, 8.1, 16.3

---

CC(CN)(CO)C(N)=O < CC(CN)(CO)C(=N)O < C[C@@]1(CN)CO[C@]1(N)O < C[C@@]1(CO)CN[C@]1(N)O
0.0, 14.6, 25.2, 29.3

---

CC(C)=NCC(=O)F < C=C(C)NCC(=O)F < C=C(C)N1CC1(O)F < C=C(C)/[N+]([CH2-])=C(/O)F
0.0, 2.3, 36.4, 69.6